Isomers by computed energy, kcal/mol (gas phase, no zero-point energy; best shapes found; ±0.6 kcal/mol)

| isomer | energy |
|---|---|
| CC(=O)C(N)(C#N)CC=O | 0.0 |
| N#CC(N)(CC=O)CC=O | 6.4 |
| N#C[C@](N)(CC=O)[C@@H]1CO1 | 26.2 |
| N#C[C@@]1([C@@H]2CO2)C[C@H](O)N1 | 36.4 |

| isomer | energy |
|---|---|
| CC/C(C=N)=C\N | 0.0 |
| NCC1=CNCC1 | 4.2 |
| C/C=C(\C=N)CN | 9.2 |
| N=CC1(CN)CC1 | 15.0 |
| CCC(=C=N)CN | 18.1 |
| NC1NCC12CC2 | 28.4 |
| NC[C@]12C[C@@H]1[C@@H]2N | 42.1 |

| isomer | energy |
|---|---|
| N=C1CCCC1(N)CCl | 0.0 |
| CCCC(N)(C#N)CCl | 3.4 |
| C[C@H]1C[C@@](N)(CCl)C1=N | 20.2 |
| C[C@H]1C[C@@](N)(CCl)[C]N1 | 36.2 |

| isomer | energy |
|---|---|
| NO/C(=C\S)C(O)F | 0.0 |
| NO[C@H](C=S)[C@H](O)F | 0.7 |
| NO[C@H]1[C@@H](F)O[C@@H]1S | 9.4 |

| isomer | energy |
|---|---|
| C/N=N/CCOC | 0.0 |
| CN/N=C/COC | 0.3 |
| C=NNCCOC | 2.2 |
| C=NN(C)COC | 2.4 |

| isomer | energy |
|---|---|
| CP/C=C(/C#CC(N)=O)C=O | 0.0 |
| CP1[C@H](N)[C@@]1(C#CC=O)C=O | 19.5 |
| CPC(N)C(=C=C=C=O)C=O | 23.9 |
| CPC(N)c1c#cc(=O)oc1 | 41.6 |